Loss of hydrogen chloride, calculated reaction energy (gas phase, no zero-point energy; products apart; closed-shell steps only; from a machine-learned potential, ±0.6 kcal/mol)

(reaction energy; kcal/mol)
CC1(C)C[C@](C)(N)[C@]1(S)Cl>>CC1(C)CC(C)(N)C1=S.Cl  +10.2
C[C@]1(Cl)NS[C@H]1O>>C/C(=C\[O-])[NH+]=S.Cl  +4.8
NC(Cl)/C(=C/C=O)CO>>Cl.N=C/C(=C/C=O)CO  +14.9
C[C@H]1[C@H](Cl)C=CC1(C)C>>CC1=CC=CC1(C)C.Cl  +13.9